Calculated reactions, lowest barriers found (gas phase, no zero-point energy; products apart; closed-shell steps only; ±0.5 kcal/mol)

**CNOC(Cl)N(C)NC**
→ CNCl.CNN(C)C=O: Ea = 38 kcal/mol, energy change -11 kcal/mol
→ C=N.CNN(C)C(O)Cl: Ea = 62 kcal/mol, energy change -15 kcal/mol

**C[C@H]1NOC[C@@]1(C)O**
→ C=O.CC(=O)C(C)N: Ea = 47 kcal/mol, energy change -16 kcal/mol
→ [CH2-][C@H]1[NH2+]OC[C@@]1(C)O: Ea = 69 kcal/mol, energy change +64 kcal/mol
→ CC1=CONC1C.O: Ea = 75 kcal/mol, energy change +11 kcal/mol

**CC#CC(O)OCC=O**
→ CC=C=CO.O=CC=O: Ea = 46 kcal/mol, energy change +15 kcal/mol
→ CC#CC=O.O=CCO: Ea = 48 kcal/mol, energy change +9 kcal/mol
→ C/C=C1/C(=O)COC1O: Ea = 68 kcal/mol, energy change -40 kcal/mol
→ CC#CC(O)O/C=C/O: Ea = 70 kcal/mol, energy change +9 kcal/mol
→ C=C=C=CO.O=CCO: Ea = 72 kcal/mol, energy change +25 kcal/mol